Isomers by computed energy, kJ/mol (gas phase, no zero-point energy; best shapes found; from a machine-learned potential, ±3 kJ/mol)

CC1=NCCCC1C(C)C  0
C=C/N=C(/C)C(C)C(C)C  79
C=C[C@H](C(C)C)[C@H](C)N=C  119

---

C=CC(C)=P  0
CC1=PC1C  35
CC1=C(C)P1  49
C=C=C(C)P  63

---

C/C=C1\CC(Br)CC1=O  0
CC1C=C(O)C=C(Br)C1  38
C/C=C1\C(=O)CC1(C)Br  80
C=C(Br)CC(O)=C=CC  193
C=C(Br)CC(C)C#CO  235

---

ClBC[C@@H]1C=NO[C@@H](Br)C1  0
BC[C@H]1C[C@H](Br)ON=C1Cl  149
ClC12[BH-]3CC1CC(Br)O[NH+]32  160
BCC(/C=C\Br)/C(Cl)=N\O  218
BC[C@@]12C[C@H](Br)ON1[C@H]2Cl  239